Loss of ethane: 10 computed examples (gas phase, no zero-point energy; products apart; closed-shell steps only; from a machine-learned potential)

reaction energy, barrier in kJ/mol
CCC(/N=N/C)=C(/C)O>>CC.CN=[N+]=C=C(C)[O-]  170 ± 3  300 ± 3
CCC(S)(CC)C[SiH3]>>CC.CCC(=S)C[SiH3]  60 ± 2  317 ± 2
CCC(O)(Cl)/C(C)=N\O>>C/C(=N/O)C(=O)Cl.CC  53 ± 3  326 ± 3
CCP(NOC)C(C)N>>CC.CO/N=P/C(C)N  87 ± 3  351 ± 3
CCC(=O)[C@@](C)(CC)[C@H](C)N>>CC.CC[C@]1(C)C(=O)N[C@H]1C  33 ± 3  375 ± 3
C=NNC(O)CC>>C=N/N=C\O.CC  38 ± 2  388 ± 2
CCC1(O)NCC=C=C1C>>CC.CC1=C=CCNC1=O  72 ± 3  393 ± 3
CCC(C)(N)/N=C/N(C)C>>CC.CC(=N)/N=C/N(C)C  40 ± 3  394 ± 9
BC(CCC)CCC>>BC(=C)CCC.CC  70 ± 2  411 ± 2
C=CC(C)(N)CC>>C=CC(C)=N.CC  54 ± 2  420 ± 2